Easiest calculated reactions found for C1=CCCC1, by partner (gas phase, no zero-point energy; relative to the pair in contact; products in contact; closed-shell steps only)

| partner | products | barrier (kcal/mol) | reaction energy (kcal/mol) |
|---|---|---|---|
| nitronium | O=[N+](O)C1C=CCC1 | 2.6 ± 0.6 | -30.4 ± 0.6 |
| protonated formaldehyde | OCC1C[CH+]CC1 | 2.9 ± 0.3 | -3.6 ± 0.3 |
| acetylium | CC(=[OH+])C1C=CCC1 | 3.1 ± 0.3 | -21.1 ± 0.3 |
| methoxymethyl cation | C=[O+]CC1CCCC1 | 3.4 ± 0.3 | -10.2 ± 0.3 |
| hydroperoxide ion | [O-]OC1CCCC1 | 7.2 ± 0.3 | -15.0 ± 0.3 |
| hydroxide | C1=CCC[CH-]1.O | 7.4 ± 0.2 | +2.6 ± 0.2 |
| methaniminium | [NH2+]=CC1CCCC1 | 12.9 ± 0.5 | -30.7 ± 0.5 |
| azide ion | C1C[C@H]2N=N[N-][C@H]2C1 | 27.6 ± 0.6 | -1.9 ± 0.6 |
| dihydrogen phosphate | O=P([O-])(O)OC1CCCC1 | 33.2 ± 0.7 | -9.4 ± 0.7 |
| nitrite | [O-]N(O)C1C=CCC1 | 45.0 ± 0.6 | +26.8 ± 0.6 |
| chloride | [CH-]=CCCCCl | 78.2 ± 0.4 | +75.4 ± 0.4 |